Isomers by computed energy, eV (gas phase, electronic energies; best shapes found; ±0.02 eV)

O=C1CCCN1CO  0.00
C=NCCCC(=O)O  0.55
O=CCCC/N=C\O  1.01
OCN1CCC=C1O  1.22
O=CCC/C=N/CO  1.44
[O-]C1=CCC[NH+]1CO  1.61